Calculated reactions, lowest barriers found (gas phase, no zero-point energy; products apart; ±0.7 kcal/mol)

**C=CC[C@H](C)O[C@@H]1CC=N1**
- C=CCC(C)O/C=N/C=C: Ea = 26 kcal/mol   ΔE -16 kcal/mol  (ring opening)
- C1=NCC1.C=CCC(C)=O: Ea = 50 kcal/mol   ΔE 6 kcal/mol
- C#N.C=CCC(C)OC=C: Ea = 60 kcal/mol   ΔE 2 kcal/mol  (retro-[2+2] cycloaddition)
- C=CC.C=COC1CC=N1: Ea = 63 kcal/mol   ΔE 24 kcal/mol  (loss of propene)
- C=CCC=C.OC1CC=N1: Ea = 69 kcal/mol   ΔE 20 kcal/mol
- [C-]#[N+][C@@H](C)O[C@@H](C)CC=C: Ea = 75 kcal/mol   ΔE -8 kcal/mol